Lowest calculated barriers found (gas phase, electronic energies; reactants and products apart; machine-learned potential)

From CC(=O)O.CSC1=CCC1
1. CSC1(OC(C)=O)CCC1; Ea = 27.7 ± 0.7 kcal/mol, ΔE -16.5 ± 0.7 kcal/mol  (addition)
2. CS[C@@H]1CC[C@H]1OC(C)=O; Ea = 53.8 ± 0.7 kcal/mol, ΔE -17.4 ± 0.7 kcal/mol  (addition)
3. CSC1=CCC1C(C)(O)O; Ea = 79.3 ± 0.7 kcal/mol, ΔE -0.6 ± 0.7 kcal/mol  (addition)

---

From C1=C(c2ccncc2)CC1.CC(=O)O
1. C=C(O)OC1(c2ccncc2)CCC1; Ea = 44.6 ± 1.0 kcal/mol, ΔE 13.1 ± 1.0 kcal/mol  (addition)
2. CC(=O)OC1CN=CC=C1C1=CCC1; Ea = 54.7 ± 1.0 kcal/mol, ΔE 15.2 ± 1.0 kcal/mol  (addition)

---

From C1=C(c2cccs2)CC1.CC(=O)O
1. CC(=O)O[C@@H]1CC[C@H]1c1cccs1; Ea = 36.0 ± 0.9 kcal/mol, ΔE -16.6 ± 0.9 kcal/mol  (addition)
2. CC(=O)OC1(c2cccs2)CCC1; Ea = 38.4 ± 0.9 kcal/mol, ΔE -14.9 ± 0.9 kcal/mol  (addition)
3. CC(O)(O)C1CC=C1c1cccs1; Ea = 41.5 ± 0.9 kcal/mol, ΔE -1.9 ± 0.9 kcal/mol  (addition)
4. CC(=O)O[C@@H]1C=CS[C@H]1C1=CCC1; Ea = 45.9 ± 0.9 kcal/mol, ΔE 9.2 ± 0.9 kcal/mol  (addition)
5. CC(O)(O)C1(c2cccs2)C=CC1; Ea = 48.8 ± 0.9 kcal/mol, ΔE 5.4 ± 0.9 kcal/mol  (addition)
6. O=C(O)CC1(C2=CCC2)C=CCS1; Ea = 61.9 ± 2.2 kcal/mol, ΔE 3.2 ± 0.9 kcal/mol  (addition)

---

From CC(=O)O.CP(C)C1=CCC1
1. CC(=O)OC1(P(C)C)CCC1; Ea = 29.6 ± 0.8 kcal/mol, ΔE -17.1 ± 0.8 kcal/mol  (addition)
2. CC(=O)O[C@@H]1CC[C@H]1P(C)C; Ea = 35.7 ± 0.8 kcal/mol, ΔE -19.4 ± 0.8 kcal/mol  (addition)
3. C[C@@H](O)O[C@]1(P(C)C)C=CC1; Ea = 59.5 ± 0.8 kcal/mol, ΔE 15.0 ± 0.8 kcal/mol  (addition)

---

From CC(=O)O.OC1=CCC1
1. CC(O)(O)C1CCC1=O; Ea = 19.6 ± 0.4 kcal/mol, ΔE -17.2 ± 0.4 kcal/mol  (addition)
2. CC(=O)OC1(O)CCC1; Ea = 24.8 ± 0.4 kcal/mol, ΔE -24.3 ± 0.4 kcal/mol  (addition)
3. CC(O)(O)OC1=CCC1; Ea = 38.6 ± 0.4 kcal/mol, ΔE 2.3 ± 0.4 kcal/mol  (addition)
4. C[C@@H](O)O[C@]1(O)C=CC1; Ea = 55.7 ± 0.4 kcal/mol, ΔE 10.3 ± 0.4 kcal/mol  (addition)
5. C[C@@H](O)O[C@H]1CCC1=O; Ea = 61.8 ± 0.4 kcal/mol, ΔE -1.4 ± 0.4 kcal/mol  (addition)

---

From CC(=O)O.O=C(O)C1=CCC1
1. CC(=O)OC(O)(O)C1=CCC1; Ea = 17.9 ± 0.5 kcal/mol, ΔE 5.3 ± 0.4 kcal/mol  (addition)
2. CC(=O)O[C@@H]1CC[C@H]1C(=O)O; Ea = 28.5 ± 0.4 kcal/mol, ΔE -20.4 ± 0.4 kcal/mol  (addition)
3. CC(=O)OC1(C(=O)O)CCC1; Ea = 36.6 ± 0.4 kcal/mol, ΔE -18.2 ± 0.5 kcal/mol  (addition)
4. CC(=O)OC(=O)C1=CCC1.O; Ea = 44.7 ± 0.4 kcal/mol, ΔE 13.1 ± 0.4 kcal/mol
5. CC(O)(O)C1(C(=O)O)C=CC1; Ea = 46.3 ± 0.5 kcal/mol, ΔE 2.6 ± 0.4 kcal/mol  (addition)

---

From CC(=O)O.OB(O)C1=CCC1
1. CC(=O)OC1(B(O)O)CCC1; Ea = 27.6 ± 0.8 kcal/mol, ΔE -19.5 ± 0.8 kcal/mol  (addition)
2. CC(=O)O[C@@H]1CC[C@H]1B(O)O; Ea = 30.2 ± 0.8 kcal/mol, ΔE -24.7 ± 0.8 kcal/mol  (addition)

---

From CC(=O)O.FC(F)C1=CCC1
1. CC(=O)O[C@@H]1CC[C@H]1C(F)F; Ea = 32.6 ± 0.8 kcal/mol, ΔE -23.8 ± 0.8 kcal/mol  (addition)
2. CC(=O)OC1(C(F)F)CCC1; Ea = 34.4 ± 0.8 kcal/mol, ΔE -21.2 ± 0.8 kcal/mol  (addition)
3. CC(O)(O)C1CC=C1C(F)F; Ea = 46.5 ± 0.8 kcal/mol, ΔE -1.4 ± 0.8 kcal/mol  (addition)
4. CC(O)(O)C1(C(F)F)C=CC1; Ea = 47.4 ± 0.8 kcal/mol, ΔE -0.5 ± 0.8 kcal/mol  (addition)
5. CC(O)(O)C1CCC1=C(F)F; Ea = 51.0 ± 0.8 kcal/mol, ΔE 1.8 ± 0.8 kcal/mol  (addition)